Isomers by computed energy, kJ/mol (electronic energies, gas phase; best shapes found; ±3 kJ/mol)

| isomer | energy |
|---|---|
| C/C=N/C(=O)Nc1ccccc1 | 0 |
| C=CNC(=O)Nc1ccccc1 | 10 |
| C1=NC(Nc2ccccc2)OC1 | 96 |

---

| isomer | energy |
|---|---|
| CCC/C=N/C(N)=O | 0 |
| NC(=O)NC1CCC1 | 21 |
| N/C(O)=N\C1CCC1 | 83 |
| N=C(O)NC1CCC1 | 88 |
| N=C([O-])[NH2+]C1CCC1 | 148 |

---

| isomer | energy |
|---|---|
| CC1C(=O)SC(=N)N1C | 0 |
| CC(C(=O)S)N(C)C#N | 80 |
| CC(C(O)=S)N(C)C#N | 89 |
| C/C(=C(\O)S)N(C)C#N | 150 |

---

| isomer | energy |
|---|---|
| CC(=O)NC(=O)NC(C)(C)C | 0 |
| C/C(O)=N\C(=O)NC(C)(C)C | 63 |
| C=C(O)NC(=O)NC(C)(C)C | 102 |
| CC(=O)N/C(O)=N\C(C)(C)C | 119 |

---

| isomer | energy |
|---|---|
| N[C@@]1(C[SiH3])C[C@@H](P)CO1 | 0 |
| N/C(=C\[SiH3])CCCOP | 17 |
| N/C(=C\[SiH3])CC(P)CO | 41 |
| N[C@@]1(C[SiH3])C[C@H](CO)P1 | 50 |

---

| isomer | energy |
|---|---|
| CONC(=O)NC(F)F | 0 |
| CO/N=C(/O)NC(F)F | 43 |
| CON/C(O)=N\C(F)F | 72 |
| CONC(=N)OC(F)F | 76 |